Calculated reactions, lowest barriers found (gas phase, no zero-point energy; reactants and products apart; closed-shell steps only; ±0.5 kcal/mol)

reaction, barrier, reaction energy (kcal/mol)
NC1(N)CC1=O.O=C1C/C1=C\O -> NC1(N)CC1(O)O/C=C1\CC1=O | 36.0 | -21.9
C[C@@]12C[C@@]1(C)C2=S -> C=C(C)C(C)=C=S | 39.5 | -16.6
C[C@@]12C[C@@]1(C)C2=S -> C=C1CC(C)=C1S | 41.0 | -9.8
C[C@@]12C[C@@]1(C)C2=S -> CSC1=C2CC21C | 97.2 | 36.8
C[C@@]1(C#CCl)C[C@@H]1N -> CC(=C=CCl)CC=N | 29.5 | -16.0
C=C=C=C(O)P.CNC(=O)C=O -> C#C/C(=C(\O)P)C(O)C(=O)NC | 22.7 | -29.5
C=C=C=C(O)P.CNC(=O)C=O -> C=C=C(C(O)=P)C(O)/C(O)=N/C | 27.9 | -18.8
C=C=C=C(O)P.CNC(=O)C=O -> C=C=C(O/C(C=O)=N\C)C(O)P | 63.1 | 0.3
CS/N=C(/F)C(C)=N -> CN/C(C)=C(/F)N=S | 69.6 | 13.4
CSC(C)(C)ON -> C=C(C)SC.[NH3+][O-] | 49.2 | 42.4
CSC(C)(C)ON -> C=C(C)ON.CS | 55.8 | 22.8
CSC(C)(C)ON -> C=C(C)SC.NO | 63.7 | 17.9
CSC(C)(C)ON -> CSCC(C)ON | 91.1 | 4.0